Calculated reactions, lowest barriers found (gas phase, no zero-point energy; reactants and products apart)

C=C=C1OC/C1=N/O

| product | barrier (eV) | reaction energy (eV) |
|---|---|---|
| C=CC1=C(N=O)CO1 | 1.29 ± 0.03 | -0.23 ± 0.02 |

* * *

CCCOC(=S)OCS

| product | barrier (eV) | reaction energy (eV) |
|---|---|---|
| C=S.CCCOC(=O)S | 1.25 ± 0.03 | +0.51 ± 0.03 |
| C=CC.O=C(S)OCS | 2.02 ± 0.03 | +0.45 ± 0.03 |
| C=S.CCCOC(O)=S | 2.25 ± 0.03 | +0.74 ± 0.03 |
| C=O.CCCOC(=S)S | 2.75 ± 0.03 | +0.92 ± 0.03 |
| CCCOC=S.O=CS | 3.45 ± 0.03 | +0.60 ± 0.03 |

* * *

COC1NC=C1O

| product | barrier (eV) | reaction energy (eV) |
|---|---|---|
| CO/C=C(\O)C=N | 1.19 ± 0.02 | -0.81 ± 0.02 |
| CO[C@@H]1N[C@H]2O[C@@H]12 | 2.69 ± 0.02 | +0.43 ± 0.02 |
| CO[C@@H]1N[C@@H]2O[C@@H]21 | 2.96 ± 0.02 | +0.44 ± 0.02 |
| COCNC=C=O | 3.42 ± 0.02 | -0.53 ± 0.02 |

* * *

O=S1N=COO1

| product | barrier (eV) | reaction energy (eV) |
|---|---|---|
| O=CN=S(=O)=O | 0.22 ± 0.02 | -1.60 ± 0.02 |
| O=S=NC1OO1 | 2.29 ± 0.02 | +0.93 ± 0.02 |

* * *

NC(=S)NCNS

| product | barrier (eV) | reaction energy (eV) |
|---|---|---|
| N=C(S)NCNS | 1.82 ± 0.02 | +0.55 ± 0.02 |
| N/C(S)=N\CNS | 1.88 ± 0.02 | +0.68 ± 0.02 |
| N/C([S-])=N/C[NH2+]S | 2.06 ± 0.02 | +1.01 ± 0.02 |
| [NH3+]/C([S-])=N/CNS | 2.17 ± 0.02 | +1.28 ± 0.02 |
| NC(=S)NC[NH2+][S-] | 2.17 ± 0.02 | +0.34 ± 0.02 |
| N=C([S-])[NH2+]CNS | 2.20 ± 0.02 | +1.21 ± 0.02 |

* * *

N#CC(=C=NO)[C@@]1(Br)C[C@H]1O

| product | barrier (eV) | reaction energy (eV) |
|---|---|---|
| N#CC(/C=N/O)=C(\Br)CC=O | 1.05 ± 0.04 | -1.50 ± 0.03 |
| N=C=C(C#[N+][O-])[C@@]1(Br)C[C@H]1O | 2.52 ± 0.03 | +0.66 ± 0.03 |
| N#C/C(=C/N=O)[C@@]1(Br)C[C@H]1O | 2.67 ± 0.03 | -0.03 ± 0.09 |
| N#C/C(=C\N=O)[C@@]1(Br)C[C@H]1O | 2.76 ± 0.03 | -0.04 ± 0.09 |
| CC(Br)(C=O)C(=C=NO)C#N | 3.25 ± 0.03 | -0.79 ± 0.03 |

* * *

NC1NNCS1

| product | barrier (eV) | reaction energy (eV) |
|---|---|---|
| N=CNNCS | 1.25 ± 0.02 | +0.25 ± 0.02 |
| N/C=N/NCS | 1.66 ± 0.02 | +0.17 ± 0.02 |
| C=NNC(N)S | 1.95 ± 0.02 | +0.49 ± 0.02 |
| C1=NNCS1.N | 2.22 ± 0.02 | +0.24 ± 0.02 |
| N=CN.N=CS | 2.50 ± 0.09 | -0.15 ± 0.02 |
| N=CSCNN | 2.56 ± 0.02 | +0.49 ± 0.02 |

* * *

Bn1cc[nH]os1.FC1=CCO[C]1

| product | barrier (eV) | reaction energy (eV) |
|---|---|---|
| Bn1ccn(C2OCC=C2F)os1 | 0.28 ± 0.04 | -2.62 ± 0.04 |

* * *

COCC(C)(N)C(=O)S

| product | barrier (eV) | reaction energy (eV) |
|---|---|---|
| COCC(C)(N)C(O)=S | 1.36 ± 0.03 | +0.05 ± 0.03 |
| COCC(C)=N.S.[C-]#[O+] | 2.21 ± 0.03 | +1.14 ± 0.03 |
| C=C(C)N.CO.O=C=S | 2.49 ± 0.03 | +0.31 ± 0.03 |
| COC[C@@]1(C)N[C@]1(O)S | 2.99 ± 0.03 | +1.28 ± 0.03 |
| COCC(C)N.O=C=S | 3.17 ± 0.03 | -0.18 ± 0.03 |
| CO[CH-]C(C)([NH3+])C(=O)S | 3.40 ± 0.03 | +2.88 ± 0.03 |
| COC[C@@]1(N)C[C@]1(O)S | 3.64 ± 0.03 | +1.23 ± 0.03 |

* * *

CCCCOC(=N)OC

| product | barrier (eV) | reaction energy (eV) |
|---|---|---|
| C=CCC.COC(N)=O | 2.19 ± 0.03 | -0.18 ± 0.03 |
| CCCCNC(=O)OC | 2.60 ± 0.03 | -1.02 ± 0.03 |
| CCCCOC(=O)NC | 2.66 ± 0.03 | -1.05 ± 0.03 |
| CCCCOC#N.CO | 3.07 ± 0.03 | +1.19 ± 0.03 |
| CCCCO.COC#N | 3.16 ± 0.03 | +1.25 ± 0.03 |
| COC(=N)CCCCO | 4.35 ± 0.03 | +0.05 ± 0.03 |

* * *

F[C@@H](Cl)[C@@H]1CC=N1

| product | barrier (eV) | reaction energy (eV) |
|---|---|---|
| C=C/N=C/C(F)Cl | 1.50 ± 0.02 | -0.22 ± 0.02 |
| F[C@@H]1N=CC[C@H]1Cl | 2.55 ± 0.02 | -1.12 ± 0.02 |
| Cl.F/C=C1/CC=N1 | 2.83 ± 0.02 | +0.99 ± 0.02 |
| Cl/C=C1\CC=N1.F | 3.02 ± 0.02 | +0.60 ± 0.02 |
| [C-]#[N+][C@@H](C)[C@@H](F)Cl | 3.37 ± 0.02 | -0.31 ± 0.02 |

* * *

C=C(P)CO.COc1nccnn1

| product | barrier (eV) | reaction energy (eV) |
|---|---|---|
| COC1=N[C@@H]2C=NN1C[C@@]2(P)CO | 1.19 ± 0.04 | -0.29 ± 0.04 |
| C=C(CO)PN1N=CCN=C1OC | 1.90 ± 0.04 | -0.71 ± 0.04 |
| COC1=NC(C/C(P)=C/O)CN=N1 | 1.97 ± 0.04 | -0.16 ± 0.04 |
| C=C(P)COC1CN=NC(OC)=N1 | 2.61 ± 0.04 | +0.39 ± 0.04 |